Computed reactions and barriers (electronic energies, gas phase; reactants and products apart; machine-learned potential, ±0.02 eV)

C=C1C[CH:1]1N=[O:2].FCN(Br)[C:4]#[N:3]>>C=C1C/[C:1]1=N/[O:2][C:4](N(Br)CF)=[NH:3]
broken C1–H5; formed O2–C4, H5–N3
ΔE -0.95 eV; barrier 1.91 eV


C=[C:1]=C(N)[CH:2](N)[CH2:3][CH3:4]>>C=[CH:1]/C(N)=[CH:2]/N.[CH2:3]=[CH2:4]
broken C2–C3, C4–H5; formed C1–H5
ΔE 0.37 eV; barrier 2.13 eV

CCC(C(N)=[C:2]=[CH2:1])[NH2:3]>>CCC1C(N)=[CH:2][CH2:1][NH:3]1
broken N3–H4; formed C1–N3, C2–H4
ΔE -0.98 eV; barrier 4.27 eV

C=C=C(N)[CH:1]([NH2:2])[CH2:3]C>>C=C=C(N)[CH:1]=[NH:2].C[CH3:3]
broken C1–C3, N2–H4; formed C3–H4
ΔE 0.68 eV; barrier 4.54 eV

C=C=[C:1]([NH2:2])[CH:3](N)CC>>C=C=[C:1]=[NH:2].CC[CH2:3]N
broken C1–C3, N2–H4; formed C3–H4
ΔE 1.48 eV; barrier 5.07 eV


C(=C1CCC1=[S:2])=[CH2:1]>>C(C1=C([SH:2])CC1)#[CH:1]
broken C1–H3; formed S2–H3
ΔE 0.15 eV; barrier 1.41 eV

C1CC(=[S:3])C1=[C:2]=[CH2:1]>>C1CC2=C1[CH:2]=[CH:1][S:3]2
broken C1–H4; formed C1–S3, C2–H4
ΔE -1.27 eV; barrier 1.87 eV

C=C=C1C[CH2:1]C1=[S:2]>>C=C=C1C[CH:1]=C1[SH:2]
broken C1–H3; formed S2–H3
ΔE 0.32 eV; barrier 2.67 eV